Loss of ethanol, calculated (electronic energies, gas phase; products apart; closed-shell steps only; ±0.03 eV)

(barrier, reaction energy; eV)
CCOC(=N)CP(C)C | CCO.CP(C)CC#N | 2.77 | +0.46
CCOC(C)(Cl)SC | C=C(Cl)SC.CCO | 3.29 | +0.94
CCOC(=N)CCF | CCO.N=C=CCF | 3.32 | +1.68
CCOC(=N)CC | CC=C=N.CCO | 3.65 | +1.70
N=C(CCO)OCc1ccncc1 | CCO.N#COCc1ccncc1 | 4.74 | +1.28
N#CCOC(=N)CCO | CCO.N#CCOC#N | 4.74 | +1.46